Lowest calculated barriers found (gas phase, electronic energies; reactants and products apart; closed-shell steps only)

reaction, barrier, reaction energy (kcal/mol)
CC1=C(CCl)CCCC1=O -> C=C1CCCC(=O)C1=C.Cl | 50.7 ± 0.7 | 22.1 ± 0.7
CC1=C(CCl)CCCC1=O -> CC1=C(O)CCC=C1CCl | 86.2 ± 0.7 | 11.6 ± 0.7
CC1=C(CCl)CCCC1=O -> C=CC/C(CCl)=C(/C)C=O | 86.5 ± 0.7 | 30.9 ± 0.7
CC1=C(CCl)CCCC1=O -> C[C@@]12C(=O)[C@@H]1CC[C@@H]2CCl | 90.8 ± 2.1 | 29.5 ± 0.7
CC1=C(CCl)CCCC1=O -> CC/C=C(/CCl)C(C)=C=O | 109.6 ± 0.7 | 30.0 ± 0.7
C=COC(N)CC -> CC=O.CCC=N | 35.5 ± 0.5 | 7.0 ± 0.5
C=COC(N)CC -> C/C=C\N.CC=O | 41.3 ± 0.5 | 8.9 ± 0.5
C=COC(N)CC -> C/C=C/N.CC=O | 41.9 ± 0.5 | 9.2 ± 0.5
C=COC(N)CC -> C=CO.CCC=N | 45.6 ± 0.5 | 16.3 ± 0.5
C=COC(N)CC -> C=CN.CCC=O | 60.6 ± 0.5 | 9.6 ± 0.5
C=COC(N)CC -> C=COC=N.CC | 106.2 ± 0.5 | 15.4 ± 0.5
CCNC(=O)OBr -> CCN=C=O.OBr | 51.4 ± 0.5 | 21.4 ± 0.5
CCNC(=O)OBr -> CC/N=C(/O)OBr | 54.0 ± 0.5 | 21.7 ± 0.5
CCNC(=O)OBr -> C=C.N=C(O)OBr | 64.6 ± 0.5 | 41.1 ± 0.5
CCNC(=O)OBr -> CCOC(=N)OBr | 79.4 ± 0.5 | 22.6 ± 0.5
BC(N)CCO -> [BH3-]C(C=[NH2+])CO | 19.4 ± 0.4 | 6.6 ± 0.4
C=C(N)CC(O)=C(C)C -> C=C(O)C(C)C.C=C=N | 60.1 ± 0.6 | 30.6 ± 0.6
C=C(N)CC(O)=C(C)C -> CC(=N)CC(O)=C(C)C | 65.3 ± 0.6 | -5.4 ± 0.6
C=C(N)CC(O)=C(C)C -> C#CN.C=C(O)C(C)C | 77.7 ± 0.6 | 44.7 ± 0.6
CC#CN(C)P.FC1=CCO[C]1 -> CC#CN(C)PC1OCC=C1F | 2.3 ± 0.8 | -61.0 ± 0.8
CC(O)(O)C1=CN=CCN1 -> CC(=O)C1=CN=CCN1.O | 42.4 ± 0.7 | 3.7 ± 0.7
CC(O)(O)C1=CN=CCN1 -> CC(O)(O)C1=NCCN=C1 | 49.0 ± 0.7 | -2.3 ± 0.7
CC(O)(O)C1=CN=CCN1 -> CC(O)(O)C1C=NC=CN1 | 53.4 ± 0.7 | -1.7 ± 0.7
CC(O)(O)C1=CN=CCN1 -> C=C/N=C\C(=N)C(C)(O)O | 54.2 ± 0.7 | 15.4 ± 0.7
CC(O)(O)C1=CN=CCN1 -> CC(O)(O)[C@@H]1C=N[C@H]2CN21 | 64.1 ± 0.7 | 14.2 ± 0.7
CC(O)(O)C1=CN=CCN1 -> C=C(O)C1=CN=CCN1.O | 65.3 ± 0.7 | 19.5 ± 0.7
CC(O)(O)C1=CN=CCN1 -> OC1(O)CC12C=NCCN2 | 69.2 ± 0.7 | 18.1 ± 0.7
CCCCC(O)NO -> CCCCC=O.NO | 46.5 ± 0.6 | 16.5 ± 0.6
CCCCC(O)NO -> CCCC/C=N\O.O | 57.3 ± 0.6 | 4.9 ± 0.6
CCCCC(O)NO -> CCCCC(=N)O.O | 63.6 ± 0.6 | -36.6 ± 0.6
CCCCC(O)NO -> CCC/C=C/O.NO | 73.8 ± 0.6 | 25.0 ± 0.6
CCCCC(O)NO -> CCCCNC(O)O | 79.4 ± 0.6 | -33.0 ± 0.6